Calculated reactions, lowest barriers found (gas phase, no zero-point energy; reactants and products apart; closed-shell steps only; from a machine-learned potential)

Reactions of O=C(Cl)C1BO1.OCCCO
1. Cl.O=C(OCCCO)C1BO1; ΔE -11 ± 1 kcal/mol, Ea = 20 ± 1 kcal/mol
2. Cl.O=C([C@H]1BO1)[C@H](O)CCO; ΔE -3 ± 1 kcal/mol, Ea = 56 ± 1 kcal/mol
3. O=CC1BO1.OCC(Cl)CO; ΔE 8 ± 1 kcal/mol, Ea = 75 ± 1 kcal/mol

---

Reactions of CN/C(N)=C1/CO1
1. C=C([O-])C(=[NH2+])NC; ΔE -33 ± 1 kcal/mol, Ea = 22 ± 2 kcal/mol
2. CNC(=N)C1CO1; ΔE -26 ± 1 kcal/mol, Ea = 43 ± 1 kcal/mol

---

Reactions of C=CC(F)NO.OCNOCF
1. C[C@H]([C@@H](F)NO)N(CO)OCF; ΔE -22 ± 1 kcal/mol, Ea = 54 ± 1 kcal/mol
2. C[C@H](OCNOCF)[C@@H](F)NO; ΔE -16 ± 1 kcal/mol, Ea = 56 ± 1 kcal/mol
3. OCN(CCC(F)NO)OCF; ΔE -22 ± 1 kcal/mol, Ea = 57 ± 1 kcal/mol

---

Reactions of C/C=C(/Cl)C=C(C)C
1. C=C(C)/C=C(/Cl)CC; ΔE 2 ± 1 kcal/mol, Ea = 41 ± 1 kcal/mol
2. C=C/C(Cl)=C\C(C)C; ΔE 3 ± 1 kcal/mol, Ea = 43 ± 1 kcal/mol
3. CC1C(Cl)=CC1(C)C; ΔE 8 ± 1 kcal/mol, Ea = 48 ± 1 kcal/mol
4. C=C(C)C=C=CC.Cl; ΔE 29 ± 1 kcal/mol, Ea = 52 ± 1 kcal/mol
5. CC#CC=C(C)C.Cl; ΔE 26 ± 1 kcal/mol, Ea = 60 ± 1 kcal/mol

---

Reactions of C=C(CC)/C(CC)=N\O
1. CC/C(C)=C(\CC)N=O; ΔE 10 ± 1 kcal/mol, Ea = 34 ± 1 kcal/mol
2. CCC1=NOC1(C)CC; ΔE 3 ± 1 kcal/mol, Ea = 63 ± 1 kcal/mol
3. C=C(CC)/C(=C\C)NO; ΔE 13 ± 1 kcal/mol, Ea = 67 ± 1 kcal/mol
4. C=C=C(CC)N=O.CC; ΔE 48 ± 1 kcal/mol, Ea = 86 ± 1 kcal/mol

---

Reactions of C/C=C\OC1OC(C)=CC1=O
1. C/C=C\OC1O/C1=C/C(C)=O; ΔE 34 ± 1 kcal/mol, Ea = 41 ± 1 kcal/mol
2. C/C=C\Oc1oc(C)cc1O; ΔE 9 ± 1 kcal/mol, Ea = 78 ± 1 kcal/mol
3. C=C[C@H]1O[C@H]2OC(C)=C[C@@H]2O1; ΔE 36 ± 1 kcal/mol, Ea = 78 ± 1 kcal/mol
4. C=C1C=C([O-])C(O/C=C\C)[OH+]1; ΔE 64 ± 1 kcal/mol, Ea = 84 ± 1 kcal/mol

---

Reactions of C=C(CO)C/C(C)=C/C
1. C=C(C)CO.CC#CC; ΔE 32 ± 1 kcal/mol, Ea = 70 ± 1 kcal/mol
2. C#CCO.C=C(C)CC; ΔE 39 ± 1 kcal/mol, Ea = 70 ± 1 kcal/mol

---

Reactions of CCC1=COCOC1O
1. C=O.CC/C(C=O)=C/O; ΔE 15 ± 1 kcal/mol, Ea = 37 ± 1 kcal/mol
2. C=O.CC/C(C=O)=C\O; ΔE 18 ± 1 kcal/mol, Ea = 37 ± 1 kcal/mol
3. CC/C(C=O)=C/OCO; ΔE 9 ± 1 kcal/mol, Ea = 50 ± 1 kcal/mol
4. C=O.CCC(C=O)C=O; ΔE 21 ± 1 kcal/mol, Ea = 64 ± 1 kcal/mol